Lowest calculated barriers found (gas phase, no zero-point energy; from a machine-learned potential)

Reactions of C=C1CC(C)C/C1=C/C

| product | reaction energy (kJ/mol) | barrier (kJ/mol) | kind |
|---|---|---|---|
| C=CC1=C(C)CC(C)C1 | -21 ± 2 | 151 ± 2 | [1,5] hydrogen shift |
| C=C(C)C(=C\C)/C=C/C | 52 ± 2 | 353 ± 8 |  |
| C=C=C(C=C)CC(C)C | 117 ± 2 | 420 ± 9 |  |